Computed reactions and barriers (gas phase, electronic energies; reactants and products apart; closed-shell steps only; machine-learned potential, ±0.6 kcal/mol)

CC(C)[C@H]1CC[C@@H:2]([C:3](=O)[OH:4])C1=[O:1]>>CC(C)C1CC[CH:2]=C1[OH:1].O=[C:3]=[O:4]
broken C2–C3, O4–H5; formed O1–H5
Ea = 25.3 kcal/mol, ΔE = 6.6 kcal/mol

CC(C)[C@@H]1CC[C@H:1]([C:2](=O)[OH:3])C1=O>>CC(C)C1CC[C:1](=[C:2]=O)C1=O.[OH2:3]
broken C1–H4, C2–O3; formed O3–H4
Ea = 66.4 kcal/mol, ΔE = 30.2 kcal/mol

CC(C)[C@@H]1CC[C@H:1]([C:2](=O)[OH:3])C1=O>>CC(C)C1CC[CH2:1]C1=O.O=[C:2]=[O:3]
broken C1–C2, O3–H4; formed C1–H4
Ea = 74.9 kcal/mol, ΔE = -5.2 kcal/mol

CC(C)[C@@H:3]1CC[C@H:2](C(=O)O)[C:1]1=O>>CC(C)[CH2:3]CC[C:2](C(=O)O)=[C:1]=O
broken C1–C3, C2–H4; formed C3–H4
Ea = 83.2 kcal/mol, ΔE = 17.4 kcal/mol

---

CC(C)/[CH:1]=[CH:2]\Br.CCS[NH:3]C>>CCS[N:3](C)[CH:2](Br)[CH2:1]C(C)C
broken N3–H4; formed C1–H4, C2–N3
Ea = 55.6 kcal/mol, ΔE = -24.5 kcal/mol

---

C=C([C@](C)(O)F)[C@H:1]([F:2])[CH2:3]CC>>C=C(C(C)(O)F)/[CH:1]=[CH:3]/CC.[FH:2]
broken C1–F2, C3–H4; formed F2–H4
Ea = 58.5 kcal/mol, ΔE = 9.5 kcal/mol

C=C([C@](C)(O)F)[C@H:1]([F:2])[CH2:3]CC>>C=C(C(C)(O)F)/[CH:1]=[CH:3]\CC.[FH:2]
broken C1–F2, C3–H4; formed F2–H4
Ea = 63.9 kcal/mol, ΔE = 12.3 kcal/mol

C=C([C@H](F)CCC)[C@:1](F)([CH3:2])[OH:3]>>C=C(C(F)CCC)[C:1](F)=[CH2:2].[OH2:3]
broken C1–O3, C2–H4; formed O3–H4
Ea = 74.9 kcal/mol, ΔE = 19.8 kcal/mol

C=C([C@H](F)CCC)[C@:1](F)([CH3:2])[OH:3]>>C=C(C(F)CCC)[C:1](F)=[O:3].[CH4:2]
broken C1–C2, O3–H4; formed C2–H4
Ea = 86.5 kcal/mol, ΔE = 2.2 kcal/mol

C[C@@](O)(F)[C:2]([C@H](F)C[CH2:3]C)=[CH2:1]>>C[C@@](O)(F)[C@@H:2]1[C@H](F)C[C@@H:3](C)[CH2:1]1
broken C3–H4; formed C1–C3, C2–H4
Ea = 100.6 kcal/mol, ΔE = -21.2 kcal/mol

---

C[C:2]1(N=[CH2:1])OC[CH2:4][O:3]1>>C/[C:2](=N/[CH3:1])OC[CH:4]=[O:3]
broken C2–O3, C4–H5; formed C1–H5
Ea = 48.1 kcal/mol, ΔE = 2.6 kcal/mol

C[C:2]1(N=[CH2:1])OCC[O:3]1>>C/[C:2](=N/[CH:1])OCC[OH:3]
broken C1–H4, C2–O3; formed O3–H4
Ea = 55.7 kcal/mol, ΔE = 42.7 kcal/mol

C[C:2]1(N=[CH2:1])OCC[O:3]1>>C[C:2]1=N[CH2:1][O:3]CCO1
broken C2–O3; formed C1–O3
Ea = 58.4 kcal/mol, ΔE = -2.5 kcal/mol

C=N[C:1]1([CH3:2])OCC[O:3]1>>C=N[C:1](OCC[OH:3])=[CH2:2]
broken C1–O3, C2–H4; formed O3–H4
Ea = 60.7 kcal/mol, ΔE = 14.8 kcal/mol

C=N[C:1]1(C)[O:2][CH2:3][CH2:4][O:5]1>>C=N[C:1](C)=[O:5].[O:2]=[CH:3][CH3:4]
broken C1–O2, C3–H6, C4–O5; formed C4–H6
Ea = 82.8 kcal/mol, ΔE = 3.5 kcal/mol

---

CC(=O)[C@H]1CC[C@@H:2]([C:3]#[C:4]C)C1=[O:1]>>CC(=O)C1CC[c:2]2c1[o:1][c:4](C)[cH:3]2
broken C2–H5; formed O1–C4, C3–H5
Ea = 68.7 kcal/mol, ΔE = -21.1 kcal/mol

CC#C[C@@H]1CC[C@H:2](C(C)=O)C1=[O:1]>>CC#CC1CC[C:2](C(C)=O)=C1[OH:1]
broken C2–H3; formed O1–H3
Ea = 70.3 kcal/mol, ΔE = -0.9 kcal/mol

CC(=O)[C@H]1CC[C@@H:3](C#[C:4]C)[C:2]1=[O:1]>>CC(=O)[C@H]1CC[C:3]2=C=[C:4](C)[O:1][C@@H:2]12
broken C3–H5; formed O1–C4, C2–H5
Ea = 71.3 kcal/mol, ΔE = 40.8 kcal/mol

CC#C[C@@H:2]1CC[C@H](C(C)=O)C1=[O:1]>>CC#C[C:2]1=C([OH:1])C(C(C)=O)CC1
broken C2–H3; formed O1–H3
Ea = 76.8 kcal/mol, ΔE = 3.4 kcal/mol

CC(=O)[C@H]1CC[C@@H:2](C#C[CH3:3])[C:1]1=O>>CC(=O)C(CC[CH:2]=C=C=[CH2:3])[CH:1]=O
broken C1–C2, C3–H4; formed C1–H4
Ea = 86.7 kcal/mol, ΔE = 34.9 kcal/mol

---

CO[C:1]1([CH3:2])CSC(=[C:3]=S)[O:4]1>>CO[C:1](CSC([CH:3]=S)=[O:4])=[CH2:2]
broken C1–O4, C2–H5; formed C3–H5
Ea = 42.9 kcal/mol, ΔE = -9.2 kcal/mol

CO[C:1]1(C)[CH2:2]SC(=C=S)[O:3]1>>CO/[C:1](C)=[CH:2]/SC(=C=S)[OH:3]
broken C1–O3, C2–H4; formed O3–H4
Ea = 55.9 kcal/mol, ΔE = 11.6 kcal/mol